Lowest calculated barriers found (electronic energies, gas phase; relative to the pair in contact; products in contact; closed-shell steps only)

From COC(=O)OCCl.C[S-]
* COC([O-])(OCCl)SC, barrier 0.17 ± 0.03 eV, reaction energy 0.07 ± 0.03 eV  (addition)
* COC(=O)OCSC.[Cl-], barrier 0.44 ± 0.03 eV, reaction energy -1.40 ± 0.03 eV  (substitution at carbon)
* CSC.O=C([O-])OCCl, barrier 2.09 ± 0.03 eV, reaction energy -1.34 ± 0.03 eV  (substitution at carbon)

From COC(=O)OCC1CC1.C[S-]
* CSC.O=C([O-])OCC1CC1, barrier 0.53 ± 0.03 eV, reaction energy -1.19 ± 0.03 eV  (substitution at carbon)
* [CH2-]C(COC(=O)OC)CSC, barrier 1.50 ± 0.03 eV, reaction energy 1.05 ± 0.03 eV
* [CH2-]CC(COC(=O)OC)SC, barrier 1.78 ± 0.03 eV, reaction energy 1.28 ± 0.03 eV
* C=CCCSC.COC(=O)[O-], barrier 2.50 ± 0.09 eV, reaction energy -1.29 ± 0.04 eV
* COC(O)(C[S-])OCC1CC1, barrier 2.85 ± 0.03 eV, reaction energy -0.11 ± 0.03 eV  (addition)

From COC(=O)OCCO.C[S-]
* CSC.O=C([O-])OCCO, barrier 0.46 ± 0.03 eV, reaction energy -1.36 ± 0.03 eV  (substitution at carbon)
* C=CO.COC(=O)[O-].CS, barrier 1.41 ± 0.03 eV, reaction energy -0.86 ± 0.03 eV  (loss of methanethiol)
* COC(=O)[O-].CSCCO, barrier 1.91 ± 0.03 eV, reaction energy -1.47 ± 0.03 eV  (substitution at carbon)

From COC(=O)OCCl.C[O-]
* CO.COC(=O)O[CH-]Cl, barrier 0.09 ± 0.03 eV, reaction energy 0.01 ± 0.03 eV  (hydrogen transfer between molecules)
* COC(=O)[O-].COCCl, barrier 0.65 ± 0.03 eV, reaction energy -1.87 ± 0.03 eV  (substitution at carbon)

From COC(=O)OCC1CO1.C[O-]
* COCC([O-])COC(=O)OC, barrier 0.36 ± 0.02 eV, reaction energy -1.11 ± 0.02 eV
* CO.COC(=O)OCC1[CH-]O1, barrier 0.66 ± 0.02 eV, reaction energy 0.54 ± 0.02 eV  (hydrogen transfer between molecules)
* C=COCOC.COC(=O)[O-], barrier 2.17 ± 0.02 eV, reaction energy -1.59 ± 0.02 eV

From C=CCCOC(=O)OC.C[O-]
* C=CC=C.CO.COC(=O)[O-], barrier 0.22 ± 0.02 eV, reaction energy -1.64 ± 0.02 eV  (loss of methanol)
* C=CCCOC(=O)O[CH2-].CO, barrier 0.60 ± 0.02 eV, reaction energy 0.58 ± 0.02 eV  (hydrogen transfer between molecules)
* C=CCCOC(=O)C[O-].CO, barrier 2.42 ± 0.02 eV, reaction energy -0.54 ± 0.02 eV

From COC(=O)OCC(F)F.C[O-]
* CO.COC(=O)O[CH-]C(F)F, barrier 0.07 ± 0.03 eV, reaction energy -0.03 ± 0.03 eV  (hydrogen transfer between molecules)

From COC(=O)OCSC.C[O-]
* CO.[CH2-]SCOC(=O)OC, barrier 0.37 ± 0.03 eV, reaction energy 0.32 ± 0.03 eV  (hydrogen transfer between molecules)
* COC.CSCOC(=O)[O-], barrier 0.60 ± 0.03 eV, reaction energy -1.48 ± 0.03 eV  (substitution at carbon)

From C=[O+]C.COC(=O)OCCN
* C=O.COC(=O)[O+](C)CCN, barrier 2.33 ± 0.03 eV, reaction energy 0.25 ± 0.03 eV  (substitution at carbon)

From C=[O+]C.COCOC(=O)OC
* COC[O+](C)COC(=O)OC, barrier 0.12 ± 0.02 eV, reaction energy -0.39 ± 0.02 eV  (addition)
* COCOCOCO/C=[O+]\C, barrier 1.94 ± 0.02 eV, reaction energy -0.04 ± 0.02 eV
* C=O.COC[O+](C)C(=O)OC, barrier 2.46 ± 0.02 eV, reaction energy 0.39 ± 0.02 eV  (substitution at carbon)
* C.COCOC(=O)O/C=[O+]\C, barrier 2.96 ± 0.02 eV, reaction energy -0.38 ± 0.02 eV
* COC[O+]1COCC1(O)OC, barrier 3.78 ± 0.02 eV, reaction energy 0.23 ± 0.02 eV

From C=[O+]C.COC(=O)OCOC(C)=O
* C=[O+]COC(C)OCOC(=O)OC, barrier 1.59 ± 0.02 eV, reaction energy 0.90 ± 0.02 eV  (addition)
* C=O.CO/C(OCOC(C)=O)=[O+]\C, barrier 2.38 ± 0.02 eV, reaction energy -0.24 ± 0.02 eV  (substitution at carbon)
* C=O.CC(=O)OCOC(=O)[O+](C)C, barrier 2.79 ± 0.02 eV, reaction energy 0.85 ± 0.02 eV  (substitution at carbon)

From C=[O+]C.COC(=O)OCC#N
* C=O.C[O+](C)C(=O)OCC#N, barrier 2.40 ± 0.03 eV, reaction energy 0.54 ± 0.03 eV  (substitution at carbon)
* C=C=NOC(=O)[O+](C)COC, barrier 2.91 ± 0.03 eV, reaction energy 2.60 ± 0.03 eV